Loss of ethanol, calculated (gas phase, no zero-point energy; products apart; closed-shell steps only; machine-learned potential, ±0.6 kcal/mol)

reaction energy, barrier in kcal/mol
CCOC/N=C(/C)C(C)Cl | C=N/C(C)=C(\C)Cl.CCO | +18 | 65
C/C=C(\OCC)C(C)C | CC=C=C(C)C.CCO | +28 | 82
CCOC(=N)C(N)(O)F | CCO.N#CC(N)(O)F | +20 | 70
CCO[C@H]1NO[C@H](C)B1N | CC1ON=CB1N.CCO | -3 | 50
CCOC(N)B(C)S | CB(S)C=N.CCO | +16 | 56